Retro-[4+2] cycloaddition, calculated barrier and reaction energy (gas phase, no zero-point energy; products apart; closed-shell steps only; machine-learned potential)

barrier, reaction energy in kJ/mol
ONc1co[nH][nH]o1 → N=N.O=CC(=O)NO: 11 ± 2, -259 ± 2
CN1NCC2C=C21 → C=N.CN=C1C=C1: 116 ± 2, -30 ± 2
CC1=CCOC(F)(F)O1 → C=CC(C)=O.O=C(F)F: 152 ± 3, 47 ± 3
C[C@@H]1NCS[C@H](C)O1 → C/C=[NH+]/C[S-].CC=O: 182 ± 2, 214 ± 3
CC#COC1=NC=C=CC1=O → C#CC=C=O.CC#COC#N: 214 ± 9, 66 ± 9
C=C1COCC=C1C → C=C=C(C)C=C.C=O: 270 ± 1, 184 ± 1